Lowest calculated barriers found (gas phase, electronic energies; from a machine-learned potential, ±3 kJ/mol)

reaction, barrier, reaction energy (kJ/mol)
CC1=[O+]C(=O)C(C)([N+](=O)[O-])C1 -> C[C@H]1OC(=O)[C@]2(C)[C@H]1O[N+]2=O | 176 | +64
CC1=[O+]C(=O)C(C)([N+](=O)[O-])C1 -> C/C(O)=C/C1(C)C(=O)O[N+]1=O | 328 | +68
CC1=[O+]C(=O)C(C)([N+](=O)[O-])C1 -> CC1=CC(C)([N+](=O)[O-])C(O)=[O+]1 | 408 | +14